Computed reactant, transition state and product (gas phase, no zero-point energy; machine-learned potential, ±0.6 kcal/mol)

COC(=O)OCSC.C[O-] → CO.[CH2-]SCOC(=O)OC (hydrogen transfer between molecules)

Reactant (Å):
C -0.62 -0.75 0.34
O 0.12 -0.46 -0.88
C 0.70 -1.49 -1.46
O 0.61 -2.65 -1.15
O 1.42 -1.04 -2.50
C 2.08 -2.08 -3.22
S 0.45 -0.94 1.75
C 0.47 0.78 2.34
H -1.29 0.11 0.51
H -1.15 -1.69 0.19
H 2.80 -2.59 -2.57
H 1.37 -2.80 -3.59
H 2.60 -1.59 -4.04
H 0.73 0.74 3.40
H -0.54 1.18 2.17
H 1.22 1.36 1.80
C -2.17 2.83 1.09
O -2.22 1.48 1.27
H -2.95 3.39 1.65
H -2.29 3.15 0.03
H -1.20 3.29 1.41

Transition state (Å), 8.6 kcal/mol above it:
C -0.66 -0.93 0.35
O -0.01 -0.62 -0.93
C 0.57 -1.64 -1.52
O 0.53 -2.81 -1.22
O 1.25 -1.18 -2.60
C 1.91 -2.20 -3.33
S 0.48 -0.89 1.73
C 0.40 0.82 2.26
H -1.39 -0.14 0.46
H -1.10 -1.91 0.27
H 2.62 -2.73 -2.70
H 1.20 -2.92 -3.73
H 2.43 -1.69 -4.14
H 0.36 0.79 3.36
H -0.90 1.39 1.78
H 1.33 1.32 1.97
C -1.77 3.15 1.29
O -1.90 1.78 1.41
H -2.53 3.69 1.88
H -1.87 3.49 0.25
H -0.79 3.49 1.65

Product (Å), at +7.5 kcal/mol:
C -0.77 -1.07 0.58
O -0.16 -0.49 -0.62
C 0.57 -1.31 -1.33
O 0.67 -2.51 -1.23
O 1.21 -0.60 -2.28
C 2.02 -1.39 -3.14
S 0.31 -1.10 2.00
C 0.12 0.54 2.68
H -1.62 -0.42 0.78
H -1.07 -2.09 0.34
H 2.77 -1.92 -2.57
H 1.41 -2.11 -3.69
H 2.48 -0.69 -3.83
H -0.12 0.42 3.74
H -1.24 1.38 2.03
H 1.07 1.07 2.60
C -1.48 2.53 0.46
O -2.03 1.88 1.57
H -1.60 3.62 0.54
H -1.97 2.21 -0.47
H -0.42 2.31 0.36

Bond lengths, start to saddle to product (Å; atoms in order): C8–H15 1.10, 1.50, 1.73; H15–O18 1.94, 1.14, 1.04


CC1=C(CCl)CCCC1 → C=C1CCCCC1=C.Cl (loss of hydrogen chloride)

Reactant (Å):
C -1.62 -0.43 1.71
C -0.53 -0.32 0.68
C -0.26 0.81 0.01
C -1.07 2.05 0.22
Cl -2.19 2.31 -1.17
C 0.83 0.91 -1.03
C 1.83 -0.23 -0.93
C 1.08 -1.55 -0.85
C 0.23 -1.60 0.41
H -1.56 0.36 2.46
H -2.61 -0.38 1.25
H -1.55 -1.38 2.24
H -0.44 2.94 0.25
H -1.69 2.01 1.10
H 1.34 1.88 -0.91
H 0.37 0.93 -2.02
H 2.50 -0.21 -1.79
H 2.44 -0.10 -0.03
H 1.77 -2.39 -0.87
H 0.44 -1.65 -1.73
H 0.85 -1.83 1.28
H -0.50 -2.41 0.34

Transition state (Å), 42.9 kcal/mol above it:
C -1.63 -0.33 1.54
C -0.44 -0.27 0.77
C -0.04 0.95 0.16
C -0.82 2.05 0.35
Cl -3.34 1.03 -0.49
C 1.07 0.98 -0.87
C 1.96 -0.25 -0.83
C 1.09 -1.50 -0.85
C 0.23 -1.56 0.40
H -1.81 0.47 2.24
H -2.43 0.01 0.68
H -1.88 -1.31 1.93
H -0.67 2.93 -0.26
H -1.57 2.13 1.12
H 1.66 1.88 -0.74
H 0.61 1.05 -1.86
H 2.64 -0.24 -1.67
H 2.56 -0.25 0.08
H 1.69 -2.41 -0.92
H 0.44 -1.48 -1.73
H 0.86 -1.82 1.26
H -0.53 -2.34 0.34

Product (Å), at +13.2 kcal/mol:
C -1.82 -0.30 1.38
C -0.58 -0.24 0.88
C 0.06 1.05 0.52
C 0.04 2.10 1.35
Cl -2.80 -0.27 -2.05
C 0.76 1.08 -0.81
C 1.65 -0.15 -1.00
C 0.85 -1.43 -0.80
C 0.25 -1.47 0.61
H -2.40 0.60 1.55
H -2.36 -0.27 -0.84
H -2.26 -1.25 1.65
H 0.52 3.03 1.08
H -0.44 2.04 2.32
H 1.34 2.00 -0.91
H 0.01 1.08 -1.60
H 2.09 -0.14 -2.00
H 2.48 -0.12 -0.29
H 1.49 -2.31 -0.95
H 0.05 -1.48 -1.54
H 1.06 -1.50 1.33
H -0.36 -2.36 0.75

Changing bonds at start, saddle and product (Å; atoms numbered as listed): C1–H11 1.09, 1.22, 2.29; C4–Cl5 1.81, 2.84, 5.02; Cl5–H11 3.65, 1.80, 1.29


COC/[O+]=C(/C)CBr → C[OH+]CO/C(C)=C\Br ([1,5] hydrogen shift)

Reactant (Å):
C -0.97 -1.29 -0.70
Br -2.07 -2.33 0.53
C 0.26 -1.08 0.10
C 1.36 -2.05 0.02
O 0.42 -0.10 0.87
H -1.50 -0.38 -0.96
H -0.78 -1.91 -1.57
H 1.85 -1.90 -0.95
H 2.08 -1.90 0.82
H 0.96 -3.06 0.02
C -0.67 0.99 1.02
O -0.80 1.69 -0.11
C 0.17 2.74 -0.30
H -1.58 0.44 1.25
H -0.27 1.54 1.87
H 1.16 2.31 -0.46
H -0.15 3.29 -1.17
H 0.18 3.39 0.58

Transition state (Å), 33.2 kcal/mol above it:
C -0.83 -1.26 -0.66
Br -2.57 -1.58 0.05
C 0.30 -1.09 0.11
C 1.65 -1.53 -0.33
O 0.31 -0.38 1.24
H -0.95 0.17 -0.55
H -0.70 -1.73 -1.62
H 1.66 -1.73 -1.39
H 2.41 -0.80 -0.05
H 1.86 -2.47 0.19
C -0.72 0.60 1.42
O -1.05 1.17 0.16
C -0.10 2.19 -0.31
H -1.62 0.16 1.82
H -0.29 1.36 2.06
H 0.90 1.77 -0.35
H -0.45 2.47 -1.30
H -0.16 3.03 0.38

Product (Å), at +14.9 kcal/mol:
C -0.46 -1.68 -0.97
Br -2.16 -0.91 -1.27
C 0.57 -1.17 -0.30
C 1.90 -1.84 -0.23
O 0.58 0.05 0.37
H -1.77 0.90 -0.20
H -0.37 -2.64 -1.46
H 1.89 -2.77 -0.79
H 2.65 -1.18 -0.66
H 2.17 -2.04 0.81
C -0.43 0.39 1.21
O -1.35 1.38 0.56
C -0.70 2.63 0.13
H -1.09 -0.44 1.48
H -0.05 0.93 2.06
H 0.14 2.40 -0.51
H -1.47 3.20 -0.39
H -0.40 3.14 1.03

Bond lengths, start to saddle to product (Å; atoms in order): C1–H6 1.08, 1.44, 3.00; H6–O12 2.34, 1.23, 0.99